Calculated relative energies of isomers, kcal/mol (electronic energies, gas phase; best shapes found; machine-learned potential, ±0.7 kcal/mol)

| isomer | energy |
|---|---|
| CC(C(N)=O)C(=O)C(C)(C)C | 0.0 |
| CC(=O)C(C(N)=O)C(C)(C)C | 0.5 |
| C=CC(O)(C(N)=O)C(C)(C)C | 17.1 |
| C[C@H]1O[C@@]1(C(N)=O)C(C)(C)C | 26.0 |
| C[C@H]1O[C@@]1(C(=N)O)C(C)(C)C | 43.4 |

| isomer | energy |
|---|---|
| C[C@H]1CC(=O)N[C@H]1C | 0.0 |
| C[C@H]1CC(=O)C[C@@H]1N | 14.2 |
| C[C@H]1C=C(O)N[C@H]1C | 26.8 |
| C[C@@H](C=C=O)[C@H](C)N | 36.1 |
| C[C@H]1[C@@H](C=O)[C@@]1(C)N | 38.8 |